Easiest reactions found, calculated (electronic energies, gas phase; reactants and products apart; closed-shell steps only)

CC(C)=NOC1(CS)[BH2-][SH+]1
  CC(C)=NO.SCC1=[S+][BH2-]1   barrier 154 ± 3 kJ/mol, ΔE = 80 ± 3 kJ/mol
  BSC(CS)ON=C(C)C   barrier 180 ± 3 kJ/mol, ΔE = -58 ± 3 kJ/mol
  CC(C)=NOC1=[S+][BH2-]1.CS   barrier 277 ± 3 kJ/mol, ΔE = 70 ± 3 kJ/mol
  CC(C)N=O.S/C=C1/[BH2-][SH+]1   barrier 292 ± 3 kJ/mol, ΔE = 170 ± 3 kJ/mol
  CC(C)N=O.S/C=C1\[BH2-][SH+]1   barrier 303 ± 3 kJ/mol, ΔE = 173 ± 3 kJ/mol


COC(C)(F)CC(=O)Cl
  COC(C)(F)C=C=O.Cl   barrier 188 ± 3 kJ/mol, ΔE = 111 ± 3 kJ/mol
  CO/C(C)=C\C(=O)Cl.F   barrier 214 ± 3 kJ/mol, ΔE = 80 ± 3 kJ/mol
  C=C(CC(=O)Cl)OC.F   barrier 221 ± 3 kJ/mol, ΔE = 74 ± 3 kJ/mol
  C=C(F)OC.C=C(O)Cl   barrier 302 ± 3 kJ/mol, ΔE = 193 ± 3 kJ/mol
  COC(C)(F)/C=C(/O)Cl   barrier 312 ± 3 kJ/mol, ΔE = 85 ± 3 kJ/mol
  COC(C)(F)/C=C(\O)Cl   barrier 321 ± 3 kJ/mol, ΔE = 64 ± 3 kJ/mol
  C=C(F)CC(=O)Cl.CO   barrier 322 ± 3 kJ/mol, ΔE = 113 ± 3 kJ/mol


C=C1CC(F)=C(N=N)C1=N
  C=C1CC(F)=C=C1N.N#N   barrier 150 ± 3 kJ/mol, ΔE = -49 ± 3 kJ/mol
  C=C1C=C(F)/C(=N\N)C1=N   barrier 378 ± 3 kJ/mol, ΔE = -36 ± 3 kJ/mol
  N=C=C1CNN=C=C(F)C1   barrier 392 ± 3 kJ/mol, ΔE = 187 ± 3 kJ/mol
  C=CC/C(F)=C(\C#N)N=N   barrier 460 ± 3 kJ/mol, ΔE = 34 ± 3 kJ/mol


CC1OC(F)=CC=C1N
  C/C=C(N)\C=C/C(=O)F   barrier 104 ± 3 kJ/mol, ΔE = -36 ± 3 kJ/mol
  CC1=C(N)C=CC(F)O1   barrier 198 ± 3 kJ/mol, ΔE = -13 ± 3 kJ/mol
  C=C/C(N)=C\CC(=O)F   barrier 231 ± 3 kJ/mol, ΔE = -36 ± 3 kJ/mol
  N[C@]12C=C[C@H](F)O[C@H]1C2   barrier 262 ± 3 kJ/mol, ΔE = 68 ± 3 kJ/mol
  CC1(F)C=CC(N)=CO1   barrier 283 ± 3 kJ/mol, ΔE = -17 ± 3 kJ/mol
  C[C@H]1O[C@@H](F)C=CC1=N   barrier 332 ± 3 kJ/mol, ΔE = -9 ± 3 kJ/mol


C[C@H]1CC[C@@](C)(CO)O[C@@H]1N
  C=C(CO)CC[C@H](C)[C@@H](N)O   barrier 284 ± 3 kJ/mol, ΔE = 73 ± 3 kJ/mol
  C[C@@H](CO)CC[C@H](C)C(N)=O   barrier 378 ± 9 kJ/mol, ΔE = -46 ± 3 kJ/mol
  CCCCC(C)(CO)OC=N   barrier 418 ± 3 kJ/mol, ΔE = 38 ± 3 kJ/mol


CC(C)=C=CS
  CC(C)=CC=S   barrier 193 ± 2 kJ/mol, ΔE = -76 ± 2 kJ/mol
  CC(C)C1=CS1   barrier 229 ± 2 kJ/mol, ΔE = 64 ± 2 kJ/mol
  C#CC(=C)C.S   barrier 268 ± 2 kJ/mol, ΔE = 89 ± 2 kJ/mol
  C=C(C)C#CS.[H][H]   barrier 326 ± 2 kJ/mol, ΔE = 149 ± 2 kJ/mol
  C.CC#CC=S   barrier 339 ± 2 kJ/mol, ΔE = 78 ± 2 kJ/mol


C/C(N)=C/C#N.N=C1CSCS1
  C[C@]1(N)C=C=N[C@]2(CSCS2)N1   barrier 180 ± 4 kJ/mol, ΔE = 163 ± 4 kJ/mol
  CC(N)=C=C=NC1(N)CSCS1   barrier 196 ± 4 kJ/mol, ΔE = 114 ± 4 kJ/mol


O=C1CCON(O)C1=S
  O=CCC(=O)/C(S)=N/O   barrier 154 ± 9 kJ/mol, ΔE = -168 ± 3 kJ/mol
  O=NC(=S)C(=O)CCO   barrier 203 ± 3 kJ/mol, ΔE = -11 ± 9 kJ/mol
  O=CCCON([O-])C#[S+]   barrier 283 ± 3 kJ/mol, ΔE = 171 ± 3 kJ/mol
  OC1=CCON(O)C1=S   barrier 303 ± 3 kJ/mol, ΔE = 0 ± 3 kJ/mol